Calculated relative energies of isomers, kcal/mol (gas phase, no zero-point energy; best shapes found)

C/C=C(/C)C(=O)S < C/C=C(/S)C(C)=O < C[C@H]1C(=S)[C@]1(C)O < C[C@@H]1[C@@]2(C)O[C@@]12S
0.0, 6.1 ± 0.5, 35.3 ± 0.5, 59.8 ± 0.5

CSC(=S)C(=O)CN < NCC(=O)/C(S)=C\S < NCC(=O)C(=S)CS < NCC(=O)C1(S)CS1 < NCC(=O)C(S)C=S
0.0, 6.7 ± 0.6, 7.1 ± 0.6, 7.6 ± 0.6, 9.9 ± 0.6

C#C[C@H]1[C@H]2C=NS[C@@H](Cl)[C@@H]12 < C#CC1C=CNSC(Cl)=C1 < C#CC(/C=C\Cl)/C=C\N=S
0.0, 3.5 ± 0.7, 27.8 ± 2.1

C[C@]1(O)CS[C@@H](O)CO1 < C[C@]1(CS)OC[C@H](O)O1 < CC[C@]1(S)OC[C@H](O)O1 < CC(O)(CS)OCC=O < C/C(=C\S)OCC(O)O < CC(O)(CS)O/C=C/O < C/C(=C\S)OC(O)CO
0.0, 3.4 ± 0.6, 4.6 ± 0.6, 10.9 ± 0.6, 18.7 ± 0.6, 19.5 ± 0.6, 21.2 ± 0.6

C#CCC/C=C/C=N < C#CC/C=C/C=C/N < C#CCC/C=C\C=N < N[C@H]1C=C[C@H]2CC2=C1 < C#C/C=C/C=C\CN
0.0, 0.3 ± 0.6, 1.8 ± 0.6, 3.4 ± 0.6, 4.2 ± 0.6

C=C/C=C(/F)C[SiH3] < F/C(=C/[SiH3])C1CC1 < CC/C=C(/F)C=[SiH2]
0.0, 8.8 ± 0.5, 17.1 ± 0.5

C=C/C=C(\CCOC)c1cccs1 < COC/C=C(\c1cccs1)C1CC1 < CO/C=C/C(=C1\CC=CS1)C1CC1
0.0, 12.0 ± 0.9, 23.1 ± 0.9

C=C(OC)C(=S)Br < COC1=C(Br)SC1 < COC(=C=S)CBr < C=C([O-])/C(Br)=[S+]\C
0.0, 5.1 ± 0.5, 10.1 ± 0.5, 24.6 ± 2.1

NC(=O)C/C=C(\F)[SiH3] < NC(=O)C/C=C(/F)[SiH3] < N[C@]12C[C@H]1[C@@](F)([SiH3])O2
0.0, 2.1 ± 0.6, 43.9 ± 0.6

C=C/C=C(/CC)CCOC < C=C(C)/C(=C/COC)CC < CC/C(=C\COC)C1CC1
0.0, 0.3 ± 0.4, 11.0 ± 0.4